Calculated reactions (gas phase, electronic energies; reactants and products apart; closed-shell steps only)

reactant: O=C=C1C(=O)[C@:1]2(O)N[C@H:2]12
product: O=C=C1C([O-])=[C:1](O)[NH+]=[CH:2]1
bonds: broken C1–C2
barrier: 27 ± 2 kcal/mol
reaction energy: -23 ± 1 kcal/mol

reactant: O=C=C1C(=O)[C@:1]2([OH:2])[C@H]1[NH:3]2
product: O=C=C1C(=O)[C:1](=[O:2])C1[NH2:3]
bonds: broken C1–N3, O2–H4; formed N3–H4
barrier: 44 ± 1 kcal/mol
reaction energy: -26 ± 1 kcal/mol

reactant: O=C=[C:1]1C(=O)[C@@]2(O)[NH:2][C@H:3]21
product: O=C=[CH:1]C(=O)C1(O)[N:2]=[CH:3]1
bonds: broken C1–C3, N2–H4; formed C1–H4
barrier: 58 ± 1 kcal/mol
reaction energy: -7 ± 1 kcal/mol


reactant: CCC(N)C/C(C)=[C:1](/[CH3:2])[OH:3]
product: CCC(N)CC(C)=[C:1]=[O:3].[CH4:2]
bonds: broken C1–C2, O3–H4; formed C2–H4
barrier: 90 ± 1 kcal/mol
reaction energy: 16 ± 1 kcal/mol

reactant: CCC(C/[C:2](C)=[C:3](/C)O)[NH2:1]
product: CC[C@H]1C[C@:2](C)([C@H:3](C)O)[NH:1]1
bonds: broken N1–H4; formed N1–C2, C3–H4
barrier: 99 ± 1 kcal/mol
reaction energy: 7 ± 1 kcal/mol

reactant: C/C(O)=C(\C)C[CH:2]([CH2:1]C)[NH2:3]
product: C/C(O)=C(\C)C[CH:2]=[NH:3].C[CH3:1]
bonds: broken C1–C2, N3–H4; formed C1–H4
barrier: 102 ± 1 kcal/mol
reaction energy: 14 ± 1 kcal/mol

reactant: C/C(O)=C(\C)[CH2:3][CH:2](N)[CH2:1]C
product: C/C(O)=C(C)/[CH:3]=[CH:2]/N.C[CH3:1]
bonds: broken C1–C2, C3–H4; formed C1–H4
barrier: 109 ± 1 kcal/mol
reaction energy: 16 ± 1 kcal/mol


reactant: C[P:1]1[O:2][C@H:3]2SCC[C@@H:4]12
product: C1C[CH:4]=[CH:3]S1.C[P:1]=[O:2]
bonds: broken P1–C4, O2–C3
barrier: 36 ± 1 kcal/mol
reaction energy: 18 ± 1 kcal/mol

reactant: C[P:1]1[C@@H]2CC[S:4][C@@H:3]2[O:2]1
product: C[P:1]1C([CH:3]=[O:2])CC[S:4]1
bonds: broken P1–O2, C3–S4; formed P1–S4
barrier: 57 ± 1 kcal/mol
reaction energy: -7 ± 1 kcal/mol

reactant: C[P:1]1[O:2][C@H:3]2SCC[C@@H:4]12
product: C/[P:1]=[CH:4]\CCS[CH:3]=[O:2]
bonds: broken P1–O2, C3–C4
barrier: 59 ± 1 kcal/mol
reaction energy: 21 ± 1 kcal/mol

reactant: C1C[C@@H]2[C@H](S1)[O:3][P:2]2[CH3:1]
product: C1C[C@@H]([P:2]=[CH2:1])[C@@H]([OH:3])S1
bonds: broken C1–H4, P2–O3; formed O3–H4
barrier: 62 ± 1 kcal/mol
reaction energy: 20 ± 1 kcal/mol

reactant: C[P:1]1O[C@H:2]2[S:3]CC[C@@H:4]12
product: C[P:1]12=[C:4](CC[SH:3])[CH:2]1O2
bonds: broken C2–S3, C4–H5; formed P1–C2, S3–H5
barrier: 79 ± 2 kcal/mol
reaction energy: 21 ± 1 kcal/mol

reactant: CP1[C@@H]2C[CH2:4][S:3][C@@H:2]2[O:1]1
product: CP1C([CH:2]=[S:3])C[CH2:4][O:1]1
bonds: broken O1–C2, S3–C4; formed O1–C4
barrier: 80 ± 1 kcal/mol
reaction energy: 5 ± 1 kcal/mol


reactant: C=C(C)[C:1](CC)([OH:2])[OH:3]
product: C=C(C)[C:1](CC)=[O:3].[OH2:2]
bonds: broken C1–O2, O3–H4; formed O2–H4
barrier: 44 ± 1 kcal/mol
reaction energy: 5 ± 1 kcal/mol

reactant: CC(=[CH2:1])[C:2](O)(O)[CH2:3][CH3:4]
product: CC([CH3:1])=[C:2](O)O.[CH2:3]=[CH2:4]
bonds: broken C2–C3, C4–H5; formed C1–H5
barrier: 62 ± 1 kcal/mol
reaction energy: 28 ± 1 kcal/mol

reactant: CCC(O)([C:2](C)=[CH2:1])[OH:3]
product: CCC1(O)[C:2](C)([CH3:1])[O:3]1
bonds: broken O3–H4; formed C1–H4, C2–O3
barrier: 67 ± 1 kcal/mol
reaction energy: 9 ± 1 kcal/mol

reactant: C=[C:1](C)[C:2](O)(CC)[OH:3]
product: C=[CH:1]C.CC[C:2](O)=[O:3]
bonds: broken C1–C2, O3–H4; formed C1–H4
barrier: 78 ± 1 kcal/mol
reaction energy: 0 ± 1 kcal/mol

reactant: C=C(C)[C:1](O)([OH:2])[CH2:3]C
product: C=C(C)[C:1](O)=[O:2].C[CH3:3]
bonds: broken C1–C3, O2–H4; formed C3–H4
barrier: 79 ± 1 kcal/mol
reaction energy: -3 ± 1 kcal/mol


reactant: Cl[C@@:1]12N=[CH:2][C@@H:3]([CH2:4][SiH2]1)[O:5]2
product: Cl[C:1]1=N[CH:2]([CH:3]=[O:5])[CH2:4][SiH2]1
bonds: broken C1–O5, C3–C4; formed C2–C4
barrier: 45 ± 1 kcal/mol
reaction energy: -7 ± 1 kcal/mol

reactant: Cl[C@@]12O[C@@H](C=[N:1]1)C[SiH2:2]2
product: Cl[C@@]12O[C@@H](C=[NH+:1]1)C[SiH-:2]2
bonds: broken Si2–H3; formed N1–H3
barrier: 63 ± 1 kcal/mol
reaction energy: 44 ± 1 kcal/mol

reactant: Cl[C@@]12N=[CH:1][C@@H:2](C[SiH2]1)O2
product: ClC1([N+]#[C-:1])O[CH2:2]C[SiH2]1
bonds: broken C1–C2, C1–H3; formed C2–H3
barrier: 72 ± 1 kcal/mol
reaction energy: 19 ± 1 kcal/mol

reactant: Cl[C@@]12N=C[C@@H:1]([CH2:2][SiH2:3]1)[O:4]2
product: ClC1([OH:4])N=C[C:1](=[CH2:2])[SiH2:3]1
bonds: broken C1–O4, C1–H5, C2–Si3; formed C1–Si3, O4–H5
barrier: 78 ± 1 kcal/mol
reaction energy: 0 ± 1 kcal/mol

reactant: Cl[C@@:1]12N=C[C@@H:2](C[SiH2]1)[O:3]2
product: Cl[C:1]1=NC=[C:2]([OH:3])C[SiH2]1
bonds: broken C1–O3, C2–H4; formed O3–H4
barrier: 97 ± 2 kcal/mol
reaction energy: -5 ± 1 kcal/mol


reactant: C/N=[C:1]1\[CH2:2][NH:3][O:4]1
product: CN=[C:1]=[O:4].[CH2:2]=[NH:3]
bonds: broken C1–C2, N3–O4
barrier: 31 ± 2 kcal/mol
reaction energy: -41 ± 1 kcal/mol

reactant: C/[N:1]=[C:2]1\C[NH:3]O1
product: C[NH:1][C:2]12C[N:3]1O2
bonds: broken N3–H4; formed N1–H4, C2–N3
barrier: 88 ± 1 kcal/mol
reaction energy: 26 ± 1 kcal/mol


reactant: NOC(C=[CH2:3])=[CH2:4].OC1N=C[CH:2]=[CH:1]1
product: NOC1=C[CH2:3][C@H:2]2C=N[C@H](O)[C@H:1]2[CH2:4]1
bonds: formed C1–C4, C2–C3
barrier: 20 ± 1 kcal/mol
reaction energy: -43 ± 1 kcal/mol

reactant: NOC(C=[CH2:3])=[CH2:4].OC1N=C[CH:2]=[CH:1]1
product: NOC1=C[CH2:3][C@H:1]2[C@@H](O)N=C[C@H:2]2[CH2:4]1
bonds: formed C1–C3, C2–C4
barrier: 21 ± 1 kcal/mol
reaction energy: -42 ± 1 kcal/mol

reactant: C=C(ON)[CH:4]=[CH2:3].O[CH:1]1C=C[CH:2]=N1
product: C=C(ON)[C@@H:4]([C@@H:2]1C=C[C:1](O)=N1)[CH3:3]
bonds: broken C1–H5; formed C2–C4, H5–C3
barrier: 23 ± 1 kcal/mol
reaction energy: -40 ± 1 kcal/mol


reactant: COCC(S)[NH2:3].F[CH:1]1CC[SiH2:2]1
product: COCC(S)[NH:3][SiH2:2]CC[CH2:1]F
bonds: broken C1–Si2, N3–H4; formed C1–H4, Si2–N3
barrier: 28 ± 1 kcal/mol
reaction energy: -42 ± 1 kcal/mol


reactant: C1CN1C[SiH3:1].CC(N)[C:2]#[C:3]Cl
product: CC(N)/[CH:2]=[C:3](/Cl)[SiH2:1]CN1CC1
bonds: broken Si1–H4; formed Si1–C3, H4–C2
barrier: 38 ± 1 kcal/mol
reaction energy: -53 ± 1 kcal/mol


reactant: ClC1=COCO[C@]1(Br)[C@@H:2]([NH2:1])[F:3]
product: ClC1=COCOC1(Br)[CH:2]=[NH:1].[FH:3]
bonds: broken N1–H4, C2–F3; formed F3–H4
barrier: 49 ± 1 kcal/mol
reaction energy: 17 ± 1 kcal/mol

reactant: F[C@H:2]([NH2:1])[C@@:3]1(Br)OCOC=C1Cl
product: ClC1=COCO[CH:3]1Br.F[CH:2]=[NH:1]
bonds: broken N1–H4, C2–C3; formed C3–H4
barrier: 104 ± 1 kcal/mol
reaction energy: 20 ± 1 kcal/mol


reactant: NB/C([NH2:1])=[CH:2]/S.NC1([N:4]=[NH:3])CN1
product: NBC(=[NH:1])[C@@H:2](S)[N:4]([C@@]1(N)CN1)[NH2:3]
bonds: broken N1–H5; formed C2–N4, H5–N3
barrier: 30 ± 1 kcal/mol
reaction energy: -9 ± 1 kcal/mol


reactant: C[C@@H]1CPC[C@@]1(C)[N:2]([O:1]C)[CH3:3]
product: C[C@@H]1CPC[C@@]1(C)[N:2]=[CH2:3].C[OH:1]
bonds: broken O1–N2, C3–H4; formed O1–H4
barrier: 57 ± 1 kcal/mol
reaction energy: -16 ± 1 kcal/mol